Calculated start, saddle point and product (electronic energies, gas phase; ±0.5 kcal/mol)

C#CCOC(=O)Cl → C=C=COC(=O)Cl ([3,3] sigmatropic shift)

Start (Å)
C -2.24 -0.08 -0.65
C -1.06 -0.30 -0.71
C 0.37 -0.57 -0.78
O 0.95 -0.69 0.54
C 1.17 0.48 1.13
O 0.97 1.56 0.69
Cl 1.82 0.19 2.72
H -3.28 0.12 -0.59
H 0.89 0.21 -1.33
H 0.56 -1.54 -1.24

Saddle point (Å), 43.2 kcal/mol above the start
C -1.46 0.50 -0.33
C -0.92 -0.42 -0.98
C 0.32 -0.99 -1.11
O 1.41 -0.12 0.21
C 0.73 0.50 1.05
O -0.24 1.26 0.87
Cl 1.16 0.20 2.75
H -2.29 1.11 -0.04
H 0.95 -0.68 -1.93
H 0.50 -1.98 -0.72

Product (Å), +2.3 kcal/mol from the start
C -0.97 0.47 0.03
C -0.49 -0.40 -0.82
C -0.08 -1.25 -1.72
O 1.70 0.29 0.71
C 0.87 0.63 1.48
O -0.44 0.78 1.29
Cl 1.22 1.04 3.14
H -1.87 1.04 -0.14
H 0.61 -0.94 -2.49
H -0.40 -2.28 -1.70

Bond lengths, start to saddle to product (Å; atoms in order): C3-O4 1.45, 1.92, 3.38; C1-O6 3.85, 1.87, 1.40